Computed reactions, easiest found (gas phase, electronic energies; closed-shell steps only; machine-learned potential)

Reactions of CCC1=CCCCCC1=O

| product | barrier (kcal/mol) | reaction energy (kcal/mol) | kind |
|---|---|---|---|
| CCC1=CCCCC=C1O | 65.2 ± 0.4 | +11.3 ± 0.4 | [1,3] hydrogen shift |
| C=CC/C=C(/CC)C(=C)O | 68.9 ± 0.4 | +29.5 ± 0.4 |  |
| C/C=C1/[C@@H]2CCCC[C@]12O | 71.4 ± 2.0 | +32.1 ± 0.4 |  |
| C=CCC/C=C(\C=O)CC | 81.7 ± 0.4 | +22.9 ± 0.4 |  |
| CCC1C=CCCCC1=O | 87.3 ± 2.0 | +2.0 ± 0.4 |  |